[1,6] hydrogen shift: 6 computed examples (gas phase, no zero-point energy; closed-shell steps only)

barrier in eV
CC1C(=O)SN=C1SO → CC1C(S[O-])=N[S+]=C1O: 3.40 ± 0.10
CNC(=O)C(N)[N+](=O)[O-] → C=[NH+]C(=O)C(N)N([O-])O: 2.94 ± 0.09
C=C=C(C=C=N)C(=O)NC → C=C=C(/C=C/[NH-])C(=O)[NH+]=C: 2.82 ± 0.09
CS(=O)CNC(=O)CN → C[S+](O)CN/C([O-])=C\N: 2.39 ± 0.03
C=C(N)C(=C=CN)C(C)=S → CC(=[NH2+])C(=C=C[NH-])C(C)=S: 1.39 ± 0.03
C/N=C/CC(=O)C=O → C=[N+]=CC/C(O)=C\[O-]: 2.87 ± 0.02